Calculated reaction path (gas phase, no zero-point energy; machine-learned potential, ±0.04 eV)

CC#CC(O)(C#N)CC(F)(F)F → C=C=C1C(=N)C1(O)CC(F)(F)F

18
reactant, positions in Å
C 0.52 -1.00 -0.02
O 0.14 -1.86 -1.07
C 1.08 -1.80 1.11
N 1.53 -2.42 1.97
C 1.67 -0.13 -0.54
C -0.61 -0.23 0.50
C -1.57 0.36 0.95
C -2.71 1.09 1.48
C 1.34 0.83 -1.66
F 2.45 1.50 -1.99
F 0.42 1.73 -1.31
F 0.90 0.22 -2.76
H -0.68 -2.29 -0.82
H 2.07 0.46 0.28
H 2.45 -0.79 -0.91
H -2.83 0.88 2.54
H -3.62 0.80 0.97
H -2.57 2.16 1.35

18
transition state, 2.89 eV above the reactant
C 0.30 -0.78 -0.38
O 0.12 -1.83 -1.27
C 0.13 -1.03 1.03
N 0.06 -1.29 2.22
C 1.57 -0.02 -0.73
C -0.88 0.01 -0.00
C -1.71 0.44 0.86
C -2.42 0.71 1.95
C 1.44 0.90 -1.92
F 2.64 1.42 -2.21
F 0.62 1.93 -1.67
F 0.99 0.28 -3.01
H -0.81 -2.04 -1.31
H 1.89 0.59 0.11
H 2.34 -0.75 -0.95
H -0.73 -0.75 2.67
H -3.27 0.09 2.20
H -2.30 1.65 2.46

18
product, 1.71 eV relative to the reactant
C 0.37 -0.89 -0.10
O -0.00 -1.83 -1.06
C 0.21 -1.16 1.35
N 0.60 -1.89 2.30
C 1.56 -0.09 -0.56
C -0.68 -0.19 0.76
C -1.69 0.62 0.82
C -2.71 1.44 0.86
C 1.27 0.85 -1.71
F 2.37 1.56 -2.00
F 0.31 1.73 -1.40
F 0.90 0.22 -2.82
H -0.59 -2.47 -0.65
H 1.94 0.52 0.26
H 2.35 -0.77 -0.88
H 0.07 -1.68 3.15
H -3.71 1.08 0.71
H -2.56 2.49 1.03

Changing bonds at start, saddle and product (Å; atoms numbered as listed): C8-H16 1.09, 2.34, 4.76; C3-C6 2.39, 1.79, 1.44; N4-H16 5.50, 1.05, 1.02